Calculated reactions (electronic energies, gas phase; closed-shell steps only)

reaction, barrier (kcal/mol)
CC(=O)NC(Cl)Cc1ccco1>>CC(=O)/N=C/Cc1ccco1.Cl,36.3 ± 0.9
CC(=O)NC(Cl)Cc1ccco1>>C/C(O)=N\C(Cl)Cc1ccco1,45.7 ± 0.8
CC(=O)NC(Cl)Cc1ccco1>>CC(=O)N1[C@@H](Cl)C[C@@]12C=CCO2,68.7 ± 0.8
CC(=O)NC(Cl)Cc1ccco1>>C=C(O)NC(Cl)Cc1ccco1,69.6 ± 0.8
CC(=O)NC(Cl)Cc1ccco1>>C=C=O.NC(Cl)Cc1ccco1,78.0 ± 0.8
CC(=O)NC(Cl)Cc1ccco1>>C.O=C=NC(Cl)Cc1ccco1,88.4 ± 0.8
CC(=O)NC(Cl)Cc1ccco1>>CC(=O)/N=C/Cl.Cc1ccco1,105.8 ± 0.9
CC(=O)OCC(Cl)[Si](C)(C)C>>C=C(Cl)[Si](C)(C)C.CC(=O)O,47.9 ± 0.8
CC(=O)OCC(Cl)[Si](C)(C)C>>CC(=O)O/C=C\[Si](C)(C)C.Cl,58.2 ± 0.8
CC(=O)OCC(Cl)[Si](C)(C)C>>C=CCl.CC(=O)O[Si](C)(C)C,69.9 ± 0.8
CC(=O)OCC(Cl)[Si](C)(C)C>>C=C(O)OCC(Cl)[Si](C)(C)C,74.4 ± 0.8
CC(=O)OCC(Cl)[Si](C)(C)C>>C=O.CC(=O)C(Cl)[Si](C)(C)C,94.8 ± 0.8
CC(=O)OCC(Cl)[Si](C)(C)C>>C=[Si](C)C.CC(=O)OCCCl,95.1 ± 0.8
CC(=O)OCC(Cl)[Si](C)(C)C>>C.C=[Si](C)C(Cl)COC(C)=O,96.6 ± 0.8
CC(C)C[C@@H](Cl)[C@@H]1CO1>>CC(C)CC(Cl)CC=O,61.5 ± 2.1
CC(C)C[C@@H](Cl)[C@@H]1CO1>>CC(=O)C(Cl)CC(C)C,62.0 ± 2.1
CC(C)C[C@@H](Cl)[C@@H]1CO1>>CC(C)CC1[Cl+][C-]1CO,71.8 ± 0.6
CN(C)[C@@H](Cl)C[C@@H]1CO1>>CN(C)/C=C\C1CO1.Cl,27.4 ± 0.6
CN(C)[C@@H](Cl)C[C@@H]1CO1>>CN(C)C(Cl)CCC=O,63.0 ± 2.1
CN(C)[C@@H](Cl)C[C@@H]1CO1>>CC(=O)CC(Cl)N(C)C,69.4 ± 2.1
C=CCCC(C)Cl>>C=CCCC=C.Cl,56.1 ± 0.5
C=CCCC(C)Cl>>C=CC/C=C/C.Cl,56.3 ± 0.5
C=CCCC(C)Cl>>C=C(C)Cl.C=CC,61.3 ± 0.5
C=CCCC(C)Cl>>C/C=C/CC(C)Cl,83.4 ± 0.5
C=CCCC(C)Cl>>C[C@@H]1CC[C@H](Cl)C1,94.0 ± 0.6
C=CCCC(C)Cl>>C[C@@H]1CC[C@@H](Cl)C1,94.9 ± 0.6
C=CCCC(C)Cl>>CC1(Cl)CCCC1,101.8 ± 0.6
C=CCCC(C)Cl>>ClC1CCCCC1,105.5 ± 0.6
CC(=O)CC(Cl)c1ccc(C)cc1>>CC1=C[C@@H]2C3=C[C@H]1O[C@@]2(C)C[C@@H]3Cl,62.7 ± 0.9